Computed activation energies (gas phase, no zero-point energy; relative to separate molecules; closed-shell steps only; machine-learned potential)

**C=N[C@]1(F)C[C@@]1(C)O**
1. C/N=C(\F)CC(C)=O; barrier 40.9 ± 0.6 kcal/mol
2. C=C(O)C/C(F)=N/C; barrier 41.7 ± 0.6 kcal/mol
3. C=N[C]CC(C)=O.F; barrier 43.8 ± 0.6 kcal/mol  (loss of hydrogen fluoride)
4. CC1(O)CCN=C1F; barrier 47.9 ± 2.1 kcal/mol  ([1,3] shift of a group)
5. C=NC1(F)C=C1C.O; barrier 73.2 ± 0.6 kcal/mol  (loss of water)

* * *

**CC(C)(N)SC#COCCO**
1. CC(C)=N.OCCOC=C=S; barrier 30.2 ± 0.8 kcal/mol
2. C=C(C)N.OCCOC=C=S; barrier 39.1 ± 0.8 kcal/mol

* * *

**C[C@](N)(S)[C@@H]1N[C@]1(C)Cl**
1. C[C@]([NH3+])([S-])[C@@H]1N[C@]1(C)Cl; barrier 30.4 ± 0.6 kcal/mol  ([1,3] hydrogen shift)

* * *

**C=C/C(=N\C)C(C)=N**
1. C=N/C(=C\C)C(C)=N; barrier 34.6 ± 0.6 kcal/mol  ([1,5] hydrogen shift)
2. C/N=C1\CCN=C1C; barrier 85.6 ± 0.6 kcal/mol

* * *

**C=Nc1onnc1F.S=c1occn1Cl**
1. F[C@]12N=NOC1=NC[C@H]1OC(=S)N(Cl)[C@H]12; barrier 19.8 ± 1.1 kcal/mol  ([4+2] cycloaddition)
2. F[C@]12N=NOC1=NC[C@H]1[C@@H]2OC(=S)N1Cl; barrier 25.0 ± 1.1 kcal/mol  ([4+2] cycloaddition)
3. C=N[C@]12ON(N=C1F)S[C@]21OC=CN1Cl; barrier 43.2 ± 1.1 kcal/mol  ([4+2] cycloaddition)
4. FC1N=NO/C1=N\Cc1coc(=S)n1Cl; barrier 62.1 ± 1.1 kcal/mol  (addition)

* * *

**CON1NC(=O)O1**
1. CON=N.O=C=O; barrier 15.2 ± 0.5 kcal/mol  (retro-[2+2] cycloaddition)
2. CON=O.N=C=O; barrier 29.5 ± 0.5 kcal/mol  (retro-[2+2] cycloaddition)
3. CO.O=C1N=NO1; barrier 44.5 ± 0.5 kcal/mol  (loss of methanol)

* * *

**C=C1C[B-]1(C)[NH+]1CCCS1**
1. C=C1CCCSNB(C)C1; barrier 68.7 ± 0.7 kcal/mol

* * *

**C/C=C(\N)O[C@H](C)[Si@H](C)N**
1. C=C[SiH](C)N.CCC(N)=O; barrier 34.6 ± 0.7 kcal/mol
2. C.C/C=C1\N[Si@H](N)[C@@H](C)O1; barrier 54.8 ± 0.7 kcal/mol  (loss of methane)
3. CC=C=N.C[C@@H](O)[Si@H](C)N; barrier 61.5 ± 0.7 kcal/mol
4. C/C=C(\N)O.C=C[SiH](C)N; barrier 61.6 ± 0.7 kcal/mol
5. CCC(=N)O[C@H](C)[Si@H](C)N; barrier 64.3 ± 0.7 kcal/mol  ([1,3] hydrogen shift)

* * *

**CC(CN)(CCS)CCCP**
1. C=N.CC(CCS)CCCP; barrier 103.3 ± 0.8 kcal/mol

* * *

**CS(=O)(=O)CN[O-]**
1. C=S(=O)([O-])CNO; barrier 2.4 ± 0.5 kcal/mol  ([1,5] hydrogen shift)
2. C=[NH+][O-].CS(=O)[O-]; barrier 6.0 ± 0.6 kcal/mol  (dissociation)
3. C=NO.CS(=O)[O-]; barrier 32.8 ± 0.5 kcal/mol

* * *

**CC(=O)/C(C(N)=O)=C(\C)O**
1. CC(=O)C(C(C)=O)=C(N)O; barrier 1.3 ± 0.7 kcal/mol  ([1,5] hydrogen shift)
2. CC(=O)/C=C(\C)O.N=C=O; barrier 83.2 ± 0.7 kcal/mol  (loss of isocyanic acid)
3. C.CC(=O)C(=C=O)C(N)=O; barrier 96.3 ± 0.7 kcal/mol  (loss of methane)

* * *

**C=C(C)OC1CNCN1**
1. C1=NCNC1.CC(C)=O; barrier 31.7 ± 0.6 kcal/mol  (loss of acetone)
2. C1=CNCN1.CC(C)=O; barrier 42.8 ± 0.6 kcal/mol  (loss of acetone)
3. C1=NCNC1.C=C(C)O; barrier 43.9 ± 0.7 kcal/mol
4. C=NC(CN)OC(=C)C; barrier 60.9 ± 0.6 kcal/mol
5. C=NCC(N)OC(=C)C; barrier 64.9 ± 0.7 kcal/mol
6. C#CC.OC1CNCN1; barrier 82.7 ± 0.6 kcal/mol